Reactions found by calculation (gas phase, no zero-point energy; products apart; ±0.6 kcal/mol)

CC[N:2](C(C)=[CH2:1])[CH2:3][NH2:4] → CC[N:2]=C(C)[CH3:1].[CH2:3]=[NH:4] (fragmentation): broken N2–C3, N4–H5; formed C1–H5; barrier 52.5 kcal/mol; reaction energy 14.9 kcal/mol

CC(=[CH2:1])[N:2](CN)[CH2:3][CH3:4] → CC([CH3:1])=[N:2]CN.[CH2:3]=[CH2:4] (loss of ethylene): broken N2–C3, C4–H5; formed C1–H5; barrier 56.8 kcal/mol; reaction energy 16.6 kcal/mol

C=C(C)[N:1](CC)[CH2:2][NH2:3] → C=C(C)[NH:1]CC.[CH2:2]=[NH:3] (fragmentation): broken N1–C2, N3–H4; formed N1–H4; barrier 61.3 kcal/mol; reaction energy 17.4 kcal/mol

C=C(C)[N:1](CN)[CH2:2][CH3:3] → C=C(C)[NH:1]CN.[CH2:2]=[CH2:3] (loss of ethylene): broken N1–C2, C3–H4; formed N1–H4; barrier 77.9 kcal/mol; reaction energy 20.0 kcal/mol

CCN(C[NH2:3])[C:2](C)=[CH2:1] → CCN1C[NH:3][CH2:1][CH:2]1C (rearrangement): broken N3–H4; formed C1–N3, C2–H4; barrier 108.5 kcal/mol; reaction energy -6.4 kcal/mol